Lowest calculated barriers found (gas phase, no zero-point energy; reactants and products apart; closed-shell steps only; from a machine-learned potential)

reactant: C/N=C(/Cl)NN.Cl/C=C1\C[SiH2]1
product: CN(/C(Cl)=N/N)C1(CCl)C[SiH2]1
barrier: 25.8 ± 0.8 kcal/mol
reaction energy: -33.9 ± 0.8 kcal/mol

reactant: C/N=C(/Cl)NN.Cl/C=C1\C[SiH2]1
product: C/N=C(Cl)\C(=C\Cl)C[SiH2]NN
barrier: 26.8 ± 0.8 kcal/mol
reaction energy: -61.2 ± 0.8 kcal/mol

reactant: C/N=C(/Cl)NN.Cl/C=C1\C[SiH2]1
product: CN(/C(Cl)=N\N)[C@H](Cl)[C@H]1C[SiH2]1
barrier: 34.8 ± 0.8 kcal/mol
reaction energy: -31.0 ± 0.8 kcal/mol

reactant: C/N=C(/Cl)NN.Cl/C=C1\C[SiH2]1
product: CN(/C(Cl)=N\N)C1(CCl)C[SiH2]1
barrier: 40.9 ± 0.8 kcal/mol
reaction energy: -29.6 ± 0.8 kcal/mol


reactant: CC1(C)[C@H]2S[C@H]2C1(C)C
product: CC1(C)C=C(S)C1(C)C
barrier: 55.9 ± 2.1 kcal/mol
reaction energy: 1.3 ± 0.6 kcal/mol

reactant: CC1(C)[C@H]2S[C@H]2C1(C)C
product: C=C(C)C(C)(C)C1[CH-][SH+]1
barrier: 71.6 ± 0.6 kcal/mol
reaction energy: 58.5 ± 0.6 kcal/mol

reactant: CC1(C)[C@H]2S[C@H]2C1(C)C
product: C=C(C)C(C)(C)C1CS1
barrier: 86.2 ± 0.6 kcal/mol
reaction energy: -2.9 ± 0.6 kcal/mol


reactant: C=C1OC1(C)C(=N)Br
product: CC1(C(=N)Br)CC1=O
barrier: 28.9 ± 2.1 kcal/mol
reaction energy: -9.6 ± 0.6 kcal/mol

reactant: C=C1OC1(C)C(=N)Br
product: CC(=O)C1(C)N=C1Br
barrier: 51.8 ± 2.1 kcal/mol
reaction energy: -9.6 ± 0.6 kcal/mol

reactant: C=C1OC1(C)C(=N)Br
product: C=C(O)C(=C)C(=N)Br
barrier: 53.9 ± 0.6 kcal/mol
reaction energy: -20.8 ± 0.6 kcal/mol


reactant: C=C=C(SCC)C1COC1=C
product: CCSC#CCCC1=CCO1
barrier: 37.1 ± 0.8 kcal/mol
reaction energy: 6.2 ± 0.8 kcal/mol

reactant: C=C=C(SCC)C1COC1=C
product: C=C1OCC1C#CC.CC=S
barrier: 43.2 ± 0.8 kcal/mol
reaction energy: 21.4 ± 0.8 kcal/mol

reactant: C=C=C(SCC)C1COC1=C
product: C=C=CC(=C=C)SCC.C=O
barrier: 77.7 ± 0.8 kcal/mol
reaction energy: 25.9 ± 0.8 kcal/mol

reactant: C=C=C(SCC)C1COC1=C
product: C=C=C(CO)C(=C=C)SCC
barrier: 88.6 ± 0.8 kcal/mol
reaction energy: 5.9 ± 0.8 kcal/mol

reactant: C=C=C(SCC)C1COC1=C
product: C#CC(CO)C(=C=C)SCC
barrier: 89.0 ± 0.8 kcal/mol
reaction energy: 10.1 ± 0.8 kcal/mol


reactant: C=CBC(OC)=C(N)N
product: COC1(C(N)=[NH2+])[BH-]=CC1
barrier: 46.6 ± 0.6 kcal/mol
reaction energy: 29.7 ± 0.6 kcal/mol

reactant: C=CBC(OC)=C(N)N
product: C/C=[BH-]/C(=[O+]\C)C(=N)N
barrier: 51.5 ± 0.6 kcal/mol
reaction energy: 23.6 ± 0.6 kcal/mol

reactant: C=CBC(OC)=C(N)N
product: C=C/[BH-]=C(/OC)C(=N)[NH3+]
barrier: 53.4 ± 0.7 kcal/mol
reaction energy: 36.6 ± 0.6 kcal/mol

reactant: C=CBC(OC)=C(N)N
product: C=C/[BH-]=C(\OC)C(=N)[NH3+]
barrier: 54.4 ± 0.6 kcal/mol
reaction energy: 31.7 ± 0.6 kcal/mol

reactant: C=CBC(OC)=C(N)N
product: C=CBC(OC)C(=N)N
barrier: 72.1 ± 0.6 kcal/mol
reaction energy: 7.1 ± 0.6 kcal/mol

reactant: C=CBC(OC)=C(N)N
product: COC(B1CC1)=C(N)N
barrier: 75.8 ± 0.7 kcal/mol
reaction energy: 9.5 ± 0.7 kcal/mol


reactant: CC/N=C\Cl.CC1=C(O)C1
product: CCN[C@H](Cl)[C@@]1(C)CC1=O
barrier: 14.2 ± 0.7 kcal/mol
reaction energy: -41.4 ± 0.7 kcal/mol

reactant: CC/N=C\Cl.CC1=C(O)C1
product: C/C=N/[C@H](Cl)[C@]1(C)C[C@H]1O
barrier: 25.5 ± 0.7 kcal/mol
reaction energy: -47.9 ± 0.7 kcal/mol

reactant: CC/N=C\Cl.CC1=C(O)C1
product: CC/N=C\OC1=C(C)C1.Cl
barrier: 29.3 ± 0.7 kcal/mol
reaction energy: 2.9 ± 0.7 kcal/mol

reactant: CC/N=C\Cl.CC1=C(O)C1
product: CC/N=C\CC(C)=C=O.Cl
barrier: 37.8 ± 0.7 kcal/mol
reaction energy: -38.9 ± 0.7 kcal/mol


reactant: CC(CCN)/N=C/O
product: CC(CCN)NC=O
barrier: 36.8 ± 0.6 kcal/mol
reaction energy: -10.4 ± 0.6 kcal/mol

reactant: CC(CCN)/N=C/O
product: C=CC(C)/N=C/O.N
barrier: 70.5 ± 0.6 kcal/mol
reaction energy: 16.5 ± 0.6 kcal/mol


reactant: C/C=C(C)\N=C/CO
product: CCC1(C)N=CCO1
barrier: 42.4 ± 0.6 kcal/mol
reaction energy: -18.7 ± 0.6 kcal/mol